[1,2] hydrogen shift: 6 computed examples (gas phase, electronic energies; closed-shell steps only; ±0.6 kcal/mol)

barrier, reaction energy in kcal/mol
C[C@H](O)O[Si@H](C)C1=[S+][BH2-]1 | C[C@H](O)O[Si@H](C)[C@H]1BS1 | 26 | -23
Cl[C@H]1[C@H]2CP12 | ClC1C2=[PH]1C2 | 54 | 47
CC/C(=N\O)C(C)C | CC/C(=[NH+]\[O-])C(C)C | 55 | 10
C#CC(F)N=C | C#C[C-](F)[NH+]=C | 72 | 27
CNN(C)CN(C)CCl | CN[NH+](C)[CH-]N(C)CCl | 83 | 55
CN(C)CC(O)[Si](C)(C)C | [CH2-][NH+](C)CC(O)[Si](C)(C)C | 84 | 53